Calculated reactions (gas phase, electronic energies; relative to separate molecules; closed-shell steps only)

Start: C=CC=C.COC(=O)OCSC

| product | barrier (kcal/mol) |
|---|---|
| C/C=C\CC(OC(=O)OC)SC | 50.4 ± 2.2 |
| C/C=C\CCOC(=O)OCSC | 58.0 ± 2.2 |
| C=CC(COCSC)C(=O)OC | 66.8 ± 0.8 |
| COC(=O)C/C=C\COCSC | 68.5 ± 0.9 |
| C=CC(CC)OC(=O)OCSC | 82.3 ± 0.9 |
| C=C=CCOC(OC)OCSC | 84.5 ± 0.8 |


Start: C=CC(=O)SO.O=C(O)CP

| product | barrier (kcal/mol) |
|---|---|
| C=CC(=O)SOC(O)(O)CP | 36.6 ± 0.8 |
| CC(OC(=O)CP)C(=O)SO | 39.4 ± 0.8 |
| C=CC(=O)SOC(=O)CP.O | 43.4 ± 0.8 |
| C=CC(O)(O/C(O)=C\P)SO | 48.7 ± 0.8 |
| O=C(O)CPCCC(=O)SO | 60.3 ± 0.9 |


Start: O=C=C(CC=O)OCl

| product | barrier (kcal/mol) |
|---|---|
| O=CCC(=O)C(=O)Cl | 6.3 ± 2.1 |
| Cl.O=C=CC=O.[C-]#[O+] | 8.6 ± 2.1 |


Start: N=CC(=S)C(=S)Cl

| product | barrier (kcal/mol) |
|---|---|
| [S-]c1c[nH+]sc1Cl | 20.8 ± 2.1 |
| N=CC1=C(Cl)SS1 | 23.0 ± 2.1 |
| N=C[C@@]12S[C@]1(Cl)S2 | 35.8 ± 0.5 |
| N=C1S/C1=C(/S)Cl | 45.2 ± 2.1 |
| S=C1C=[NH+]C1=S.[Cl-] | 46.4 ± 0.5 |


Start: CP(C)CC(C)(N)O

| product | barrier (kcal/mol) |
|---|---|
| CC(=O)CP(C)C.N | 39.2 ± 0.6 |
| CC(=N)CP(C)C.O | 49.8 ± 0.6 |
| C=C(N)CP(C)C.O | 53.1 ± 0.6 |
| C/C(N)=C/P(C)C.O | 53.8 ± 0.6 |
| C=C(C)N.CP(C)O | 62.5 ± 0.6 |
| CC(N)=O.CP(C)C | 69.9 ± 0.6 |
| [CH2-]C([NH3+])(O)CP(C)C | 75.9 ± 0.6 |
| C.CP(C)CC(N)=O | 78.2 ± 0.6 |


Start: BCC(CC)C(O)=C=C

| product | barrier (kcal/mol) |
|---|---|
| BC/C=C(/O)C=C.C=C | 56.0 ± 0.7 |


Start: CCCOC1OBC(=O)O1

| product | barrier (kcal/mol) |
|---|---|
| C=CC.O=C1BOC(O)O1 | 68.9 ± 0.7 |
| CCC.O=C1BOC(=O)O1 | 90.5 ± 0.7 |
| C=C.COC1OBC(=O)O1 | 92.7 ± 0.7 |


Start: OC=C=C=NN1C=CN1

| product | barrier (kcal/mol) |
|---|---|
| N=C/C=N/N=C=C=CO | 14.2 ± 0.6 |
| O=CC=C=NN1C=CN1 | 41.4 ± 0.6 |